Computed reactions, easiest found (gas phase, electronic energies; products apart; from a machine-learned potential, ±0.6 kcal/mol)

CC[C@](O)(F)[C@@H](O)NC
→ CC[C@@]1(F)O[C@H]1NC.O: barrier 39.9 kcal/mol   energy change +30.7 kcal/mol
→ CCC(=O)C(O)NC.F: barrier 45.5 kcal/mol   energy change +10.8 kcal/mol
→ CCC(O)(F)C=O.CN: barrier 47.9 kcal/mol   energy change +20.6 kcal/mol
→ C/C=C(\O)C(O)NC.F: barrier 61.0 kcal/mol   energy change +21.6 kcal/mol
→ CCC(O)(F)/C=N\C.O: barrier 65.4 kcal/mol   energy change +21.3 kcal/mol
→ C/C=C(/F)C(O)NC.O: barrier 87.2 kcal/mol   energy change +28.4 kcal/mol
→ CC/C(F)=C(\O)NC.O: barrier 89.4 kcal/mol   energy change +25.7 kcal/mol

CCC1N=CS1
→ CC/C=N/C=S: barrier 18.1 kcal/mol   energy change -1.4 kcal/mol
→ C#N.CCC=S: barrier 57.2 kcal/mol   energy change +10.3 kcal/mol
→ C1=NCS1.C=C: barrier 64.5 kcal/mol   energy change +30.9 kcal/mol